Computed reactions, easiest found (gas phase, no zero-point energy; products apart; closed-shell steps only; machine-learned potential)

**CC/C(CO)=C(\C)OC**
- C=C(CC)C(=C)OC.O: barrier 306 ± 2 kJ/mol   energy change +24 ± 2 kJ/mol
- CCC(C)(CO)C(C)=O: barrier 311 ± 2 kJ/mol   energy change -105 ± 2 kJ/mol
- CC[C@]1([C@H](C)OC)CO1: barrier 314 ± 2 kJ/mol   energy change +36 ± 2 kJ/mol
- C=C=C(CC)CO.CO: barrier 322 ± 2 kJ/mol   energy change +122 ± 2 kJ/mol
- C/C=C(\CC)CO.C=O: barrier 429 ± 2 kJ/mol   energy change +47 ± 2 kJ/mol

**CB1[C@@H]2OCO[C@H]12**
- B1C[C@H]2OCO[C@@H]12: barrier 183 ± 2 kJ/mol   energy change -39 ± 2 kJ/mol

**N[C@H](O)[C@@]1(F)N[C@H]1N**
- N=C([C@@H](N)F)[C@H](N)O: barrier 119 ± 2 kJ/mol   energy change -83 ± 2 kJ/mol
- N.N[C@@H]1N[C@]1(F)C=O: barrier 152 ± 2 kJ/mol   energy change +58 ± 2 kJ/mol
- N=C[C@@]1(F)N[C@H]1N.O: barrier 236 ± 2 kJ/mol   energy change +61 ± 2 kJ/mol

**CC1[C@H](O)O[C@H]1O**
- CC(C=O)C(O)O: barrier 179 ± 1 kJ/mol   energy change -52 ± 1 kJ/mol
- C/C=C/O.O=CO: barrier 193 ± 1 kJ/mol   energy change -6 ± 1 kJ/mol
- C/C=C\O.O=CO: barrier 194 ± 1 kJ/mol   energy change -7 ± 1 kJ/mol
- CC1=COC1O.O: barrier 315 ± 1 kJ/mol   energy change +109 ± 1 kJ/mol
- CCC(O)OC=O: barrier 322 ± 1 kJ/mol   energy change -88 ± 1 kJ/mol
- C[C@H]1C(=O)O[C@H]1O.[H][H]: barrier 343 ± 1 kJ/mol   energy change +37 ± 1 kJ/mol